Calculated barriers (gas phase, electronic energies; relative to separate molecules; closed-shell steps only)

Reactions of CC1=C(O)C(C)NN1

| product | barrier (kcal/mol) | kind |
|---|---|---|
| CC(=N)[C@]1(O)N[C@@H]1C | 46.2 ± 2.1 | [1,3] shift of a group |
| CC1=C(O)C(C)[NH2+][N-]1 | 57.6 ± 0.6 | [1,2] hydrogen shift |
| C.Cc1[nH]ncc1O | 74.4 ± 2.1 | loss of methane |
| C.Cc1n[nH]cc1O | 77.4 ± 0.6 | loss of methane |
| C/C=N/N/C(C)=C/O | 83.3 ± 0.7 |  |
| CCNNC(C)=C=O | 86.6 ± 0.6 |  |

Reactions of CCS/C(O)=C/CS

| product | barrier (kcal/mol) | kind |
|---|---|---|
| C=CC(=O)SCC.S | 28.3 ± 0.6 | loss of hydrogen sulfide |
| C=C.OC(=S)CCS | 42.4 ± 0.6 | loss of ethylene |
| CCS.O=C=CCS | 48.0 ± 0.6 |  |
| CCS[C@H](O)[C@H]1CS1 | 66.1 ± 0.6 |  |

Reactions of CSc1coso[nH]1.OC(O)=S

| product | barrier (kcal/mol) | kind |
|---|---|---|
| CS/C(COSSC(=O)O)=[NH+]/[O-] | 18.2 ± 0.8 |  |
| CSC1=NOSOC1SC(O)O | 50.9 ± 0.9 | addition |